Calculated relative energies of isomers, kJ/mol (electronic energies, gas phase; best shapes found; ±3 kJ/mol)

C/N=C(\O)CC(O)SC=O  0
C/N=C(/CC(O)S)OC=O  5
C/N=C1/C[C@@H](O)S[C@H](O)O1  20
C/N=C(/CC=O)OC(O)S  61

C=CC1(C(N)=O)CCOC1=N  0
C=CC1(C(N)=O)C=NOCC1  185
C=CC1(C(=N)O)C=NOCC1  242

C=CC(=O)/C(C)=C1\CC=N1  0
C=C/N=C1/OC(C=C)=C1C  44
C=CC1=C(C)C2(CC=N2)O1  89
C=C=C(C=C)OC1=NCC1  120

CC1=NC[C@@](C)(F)[C@]1(F)Cl  0
CC1=NC[C@@](C)(F)[C@@]1(F)Cl  1
C=NC(C)(Cl)/C(F)=C(/C)F  120
CC1=C(F)C(C)(F)CN1Cl  136